Computed reactions, easiest found (electronic energies, gas phase; reactants and products apart; closed-shell steps only; from a machine-learned potential)

# C/C=C1\CCCC1=C=O

| product | reaction energy (kcal/mol) | barrier (kcal/mol) | kind |
|---|---|---|---|
| C[C@H]1C(=O)C2=CCC[C@@H]21 | 10.5 ± 0.4 | 88.6 ± 0.7 |  |
| C=CCC(=C=C=O)CC | 30.3 ± 0.4 | 95.2 ± 2.0 |  |

# CCCSC1(N)CP1

| product | reaction energy (kcal/mol) | barrier (kcal/mol) | kind |
|---|---|---|---|
| CCCSC(=N)CP | -7.8 ± 0.6 | 30.8 ± 0.6 |  |
| CCCS.NC1=PC1 | 23.7 ± 0.6 | 57.7 ± 0.6 |  |
| CCCSC1([NH3+])[CH-]P1 | 59.8 ± 0.6 | 66.1 ± 0.6 | [1,3] hydrogen shift |
| CC(C)SC1(N)CP1 | -1.7 ± 0.6 | 91.2 ± 0.6 |  |

# CC(C)=NO.CC1C=C1O

| product | reaction energy (kcal/mol) | barrier (kcal/mol) | kind |
|---|---|---|---|
| C[C@H]1C[C@]1(O)C(C)(C)N=O | -32.2 ± 0.7 | 28.7 ± 0.8 | addition |
| C=C(C)NO.CC1CC1=O | -6.8 ± 0.7 | 32.9 ± 0.7 |  |
| CC1=C(O)C1N(O)C(C)C | -8.9 ± 0.7 | 40.7 ± 0.7 | addition |

# C#C[C@]1(F)[C@H](C)N1C

| product | reaction energy (kcal/mol) | barrier (kcal/mol) | kind |
|---|---|---|---|
| C=C=C(F)C(C)N=C | -12.0 ± 0.6 | 38.1 ± 0.6 |  |
| C=C=C(F)N(C)C=C | -7.9 ± 0.6 | 43.6 ± 0.6 |  |
| C#C/C(=N/C)C(C)F | -13.7 ± 0.6 | 61.5 ± 0.6 |  |
| C#CC(F)(C=C)NC | -10.2 ± 0.6 | 66.4 ± 0.6 |  |

# CC[C@H]1CCO[C@@]1(N)CC

| product | reaction energy (kcal/mol) | barrier (kcal/mol) | kind |
|---|---|---|---|
| CCC(=N)C(CC)CCO | 10.3 ± 0.7 | 55.1 ± 0.7 |  |
| CC/C(N)=C(/CC)CCO | 13.8 ± 0.7 | 70.2 ± 0.7 |  |
| CC[C@H]1CCOC[C@]1(C)N | 4.5 ± 0.7 | 96.0 ± 0.7 |  |
| CCCCCOC(=N)CC | 6.5 ± 0.7 | 96.5 ± 0.7 |  |
| CC.CCC1CCOC1=N | 9.6 ± 0.7 | 108.3 ± 0.7 | loss of ethane |

# CCC(C)(Br)SOC1CC1

| product | reaction energy (kcal/mol) | barrier (kcal/mol) | kind |
|---|---|---|---|
| Br.C/C=C(\C)SOC1CC1 | 18.5 ± 0.7 | 28.8 ± 0.7 | loss of hydrogen bromide |
| Br.C=C(CC)SOC1CC1 | 19.7 ± 0.7 | 33.6 ± 0.7 | loss of hydrogen bromide |

# CC(S)N(C)C(=N)F

| product | reaction energy (kcal/mol) | barrier (kcal/mol) | kind |
|---|---|---|---|
| C/N=C(\N)F.CC=S | 19.9 ± 0.6 | 34.9 ± 0.6 |  |
| CC=S.CNC(=N)F | 16.6 ± 0.6 | 40.7 ± 0.6 |  |
| CC([S-])[NH+](C)C(=N)F | 36.7 ± 0.6 | 40.9 ± 0.6 | [1,3] hydrogen shift |
| CC1SC(=N)N1C.F | 9.2 ± 0.6 | 42.9 ± 0.6 | loss of hydrogen fluoride |
| CC(S)N(C)C#N.F | 12.1 ± 0.6 | 50.5 ± 0.6 | loss of hydrogen fluoride |
| C/N=C(/N)F.C=CS | 21.3 ± 0.6 | 54.4 ± 0.6 |  |
| C=CN(C)C(=N)F.S | 18.4 ± 0.6 | 56.2 ± 0.6 | loss of hydrogen sulfide |
| C.CN(C=S)C(=N)F | 8.5 ± 0.6 | 87.8 ± 2.1 | loss of methane |

# CC/C=C(\C)C1OO1

| product | reaction energy (kcal/mol) | barrier (kcal/mol) | kind |
|---|---|---|---|
| CC/C=C(\C)OC=O | -77.8 ± 0.3 | 27.1 ± 2.2 |  |
| C=C=CCC.O=CO | -50.5 ± 0.3 | 42.5 ± 2.0 | loss of formic acid |
| C/C=C/C(C)=C/OO | -4.2 ± 0.3 | 80.2 ± 0.3 |  |